Easiest reactions found, calculated (gas phase, no zero-point energy; reactants and products apart; closed-shell steps only)

Start: COCCS.F

| product | reaction energy (kcal/mol) | barrier (kcal/mol) |
|---|---|---|
| CF.OCCS | 3.0 ± 0.4 | 68.0 ± 0.5 |
| COCCF.S | 9.9 ± 0.4 | 75.0 ± 0.4 |

Start: F.[SiH3]CS

| product | reaction energy (kcal/mol) | barrier (kcal/mol) |
|---|---|---|
| F[SiH2]CS.[H][H] | -29.0 ± 0.3 | 32.0 ± 0.3 |
| CS.F[SiH3] | -31.7 ± 0.3 | 40.7 ± 0.3 |
| FC[SiH3].S | 14.6 ± 0.3 | 72.9 ± 0.3 |

Start: CCS.F

| product | reaction energy (kcal/mol) | barrier (kcal/mol) |
|---|---|---|
| CCF.S | 7.4 ± 0.3 | 69.6 ± 0.3 |
| C.C=S.F | 24.1 ± 0.3 | 76.7 ± 0.3 |

Start: F.O=CCS

| product | reaction energy (kcal/mol) | barrier (kcal/mol) |
|---|---|---|
| OC(F)CS | -13.9 ± 0.4 | 32.9 ± 0.3 |
| O=C(F)CS.[H][H] | 6.1 ± 0.4 | 63.6 ± 0.3 |
| CS.O=CF | -2.8 ± 0.3 | 65.5 ± 0.3 |

Start: CP(C)CS.F

| product | reaction energy (kcal/mol) | barrier (kcal/mol) |
|---|---|---|
| C.CP(F)CS | -14.9 ± 0.4 | 61.8 ± 0.4 |
| CP(C)F.CS | -12.7 ± 0.4 | 65.3 ± 0.4 |

Start: CC(=O)NCS.F

| product | reaction energy (kcal/mol) | barrier (kcal/mol) |
|---|---|---|
| CC(O)(F)NCS | 4.3 ± 0.5 | 26.7 ± 0.5 |

Start: CS.OO

| product | reaction energy (kcal/mol) | barrier (kcal/mol) |
|---|---|---|
| COO.S | 3.8 ± 0.3 | 74.0 ± 0.3 |

Start: CC(=O)OCS.OO

| product | reaction energy (kcal/mol) | barrier (kcal/mol) |
|---|---|---|
| CC(=O)OC[SH]=O.O | -38.1 ± 0.6 | 36.7 ± 0.6 |
| CC(O)(OO)OCS | -0.9 ± 0.6 | 38.3 ± 0.6 |

Start: S.SCCl

| product | reaction energy (kcal/mol) | barrier (kcal/mol) |
|---|---|---|
| Cl.SCS | -3.6 ± 0.3 | 48.0 ± 0.4 |

Start: CP(C)CS.S

| product | reaction energy (kcal/mol) | barrier (kcal/mol) |
|---|---|---|
| CP(C)S.CS | -9.2 ± 0.4 | 68.5 ± 0.5 |
| C.CPC=S.S | 23.5 ± 0.4 | 77.3 ± 0.5 |

Start: C[Si](C)(C)CS.S

| product | reaction energy (kcal/mol) | barrier (kcal/mol) |
|---|---|---|
| C.C[Si](C)(S)CS | -18.3 ± 0.5 | 52.3 ± 0.5 |
| CS.C[Si](C)(C)S | -16.1 ± 0.5 | 53.8 ± 0.5 |

Start: CCS.S

| product | reaction energy (kcal/mol) | barrier (kcal/mol) |
|---|---|---|
| CCSS.[H][H] | 10.3 ± 0.3 | 78.1 ± 2.0 |